Easiest reactions found, calculated (gas phase, electronic energies; reactants and products apart)

{"reactant": "CC1(F)CPOCC1=N", "reactions_kj_mol": [{"product": "C=C1[NH2+]P([O-])CC1(C)F", "barrier": 172, "reaction_energy": -20, "error": 3}, {"product": "C=C1CPOCC1=N.F", "barrier": 262, "reaction_energy": 76, "error": 3, "type": "loss of hydrogen fluoride"}, {"product": "CC1=CPOCC1=N.F", "barrier": 266, "reaction_energy": 40, "error": 3, "type": "loss of hydrogen fluoride"}, {"product": "CC1(F)CPOC=C1N", "barrier": 301, "reaction_energy": 0, "error": 3, "type": "[1,3] hydrogen shift"}, {"product": "C[C@]1(F)CP2OC[C@]21N", "barrier": 329, "reaction_energy": 42, "error": 3}, {"product": "CC(F)CPOCC#N", "barrier": 438, "reaction_energy": 33, "error": 3}, {"product": "COPCC(C)(F)C#N", "barrier": 446, "reaction_energy": 37, "error": 3}]}

* * *

{"reactant": "C/C(=C/CN)N(C)O", "reactions_kj_mol": [{"product": "C/N=C(\\C)C(O)CN", "barrier": 198, "reaction_energy": -172, "error": 2, "type": "[1,3] shift of a group"}, {"product": "C/N=C(C)/C=C\\N.O", "barrier": 202, "reaction_energy": -154, "error": 9, "type": "loss of water"}, {"product": "CN1OC1(C)CCN", "barrier": 291, "reaction_energy": 11, "error": 2}, {"product": "C[C@H]([C@@H]1CN1)N(C)O", "barrier": 351, "reaction_energy": 54, "error": 2}]}

* * *

{"reactant": "NCC(N)=O.S", "reactions_kj_mol": [{"product": "NCC(N)(O)S", "barrier": 105, "reaction_energy": 22, "error": 2, "type": "addition"}, {"product": "N.NCC(=O)S", "barrier": 130, "reaction_energy": 35, "error": 2}]}

* * *

{"reactant": "C[C@H]1C=C(S)S[C@@H]1F", "reactions_kj_mol": [{"product": "C[C@@H](C=C=S)[C@@H](F)S", "barrier": 224, "reaction_energy": 92, "error": 2}, {"product": "C/C(=C/C(=S)S)CF", "barrier": 329, "reaction_energy": 49, "error": 3}, {"product": "C/C(=C/F)CC(=S)S", "barrier": 336, "reaction_energy": 52, "error": 2}]}

* * *

{"reactant": "C/C=N\\C(Cl)=C(\\C)OC", "reactions_kj_mol": [{"product": "C=C/N=C(/Cl)C(C)OC", "barrier": 171, "reaction_energy": -6, "error": 3, "type": "[1,5] hydrogen shift"}, {"product": "CO[C@]1(C)C(Cl)=N[C@H]1C", "barrier": 193, "reaction_energy": -2, "error": 3, "type": "ring closure (ring of 4)"}, {"product": "CC(=O)/C(Cl)=N\\C(C)C", "barrier": 221, "reaction_energy": -102, "error": 9, "type": "[1,5] shift of a group"}, {"product": "C=CN=C=C(C)OC.Cl", "barrier": 238, "reaction_energy": 117, "error": 3, "type": "loss of hydrogen chloride"}, {"product": "COC(C)=C=NC(C)Cl", "barrier": 251, "reaction_energy": 31, "error": 3, "type": "[1,3] shift of a group"}, {"product": "C[C@H]1CO[C@@H](C)C(Cl)=N1", "barrier": 310, "reaction_energy": -109, "error": 9}]}

* * *

{"reactant": "C=C/C(N)=C(C)/C(=C\\F)OC", "reactions_kj_mol": [{"product": "C=CC(=N)/C(C)=C(\\CF)OC", "barrier": 132, "reaction_energy": -3, "error": 3, "type": "[1,5] hydrogen shift"}]}

* * *

{"reactant": "CC1CSC1=N.CCOC1=CC1", "reactions_kj_mol": [{"product": "CCO[C@]12C[C@H]1C(=N)[C@@H](C)CS2", "barrier": 145, "reaction_energy": -245, "error": 4}, {"product": "CC(C#N)CS.CCOC1=CC1", "barrier": 188, "reaction_energy": -33, "error": 4}]}

* * *

{"reactant": "CCO.NC(=O)CC(=O)O", "reactions_kj_mol": [{"product": "CCOC(N)(O)CC(=O)O", "barrier": 155, "reaction_energy": 15, "error": 3, "type": "addition"}, {"product": "CCOC(O)(O)CC(N)=O", "barrier": 157, "reaction_energy": -19, "error": 3, "type": "addition"}, {"product": "CC(O)C(O)(O)CC(N)=O", "barrier": 326, "reaction_energy": -28, "error": 3, "type": "addition"}]}